Calculated relative energies of isomers, kcal/mol (electronic energies, gas phase; best shapes found; ±0.8 kcal/mol)

isomer,energy
COCCC(=O)/C=C(\O)CCl,0.0
COCC/C(O)=C/C(=O)CCl,1.2
C[C@H](C(=O)CCl)[C@@]1(O)CCO1,4.0
COC/C=C(\O)CC(=O)CCl,11.4
COC/C=C(O)/C=C(\O)CCl,12.3